Computed reactant, transition state and product (gas phase, electronic energies; ±0.6 kcal/mol)

CCC=C=C(CC)CCO → C=C(/C=C/CC)CC.C=O (loss of formaldehyde)

Start (Å)
C -0.20 3.47 1.39
C 0.28 2.05 1.68
C 1.17 1.52 0.59
C 0.91 0.45 -0.12
C 0.66 -0.64 -0.81
C 1.14 -1.99 -0.33
C 0.33 -2.52 0.85
C -0.17 -0.58 -2.07
C -1.53 -1.24 -1.86
O -2.28 -0.60 -0.85
H -0.79 3.50 0.47
H 0.64 4.14 1.26
H -0.81 3.85 2.20
H 0.83 2.05 2.62
H -0.57 1.38 1.81
H 2.07 2.09 0.37
H 2.19 -1.92 -0.04
H 1.09 -2.70 -1.16
H 0.40 -1.83 1.70
H 0.70 -3.49 1.18
H -0.72 -2.63 0.60
H 0.35 -1.10 -2.87
H -0.32 0.46 -2.37
H -1.40 -2.30 -1.63
H -2.12 -1.17 -2.77
H -1.67 -0.39 -0.13

Saddle point (Å), 40 kcal/mol above the start
C -0.26 3.47 1.45
C -0.14 1.99 1.81
C 0.67 1.24 0.80
C 0.16 0.30 -0.01
C 0.61 -0.63 -0.96
C 1.43 -1.81 -0.53
C 0.81 -2.58 0.64
C -0.12 -0.64 -2.17
C -1.74 -1.16 -1.65
O -2.20 -0.41 -0.68
H -0.77 3.59 0.50
H 0.73 3.93 1.36
H -0.81 4.01 2.22
H 0.33 1.89 2.79
H -1.13 1.54 1.88
H 1.71 1.53 0.68
H 2.41 -1.45 -0.23
H 1.57 -2.48 -1.38
H 0.70 -1.93 1.51
H 1.44 -3.42 0.92
H -0.18 -2.96 0.38
H 0.20 -1.35 -2.92
H -0.37 0.34 -2.56
H -1.60 -2.22 -1.42
H -2.21 -1.01 -2.62
H -1.05 0.09 -0.06

Product (Å), 2 kcal/mol from the start
C 0.66 3.08 1.99
C -0.26 1.88 1.75
C 0.32 0.92 0.76
C -0.28 0.58 -0.39
C 0.24 -0.35 -1.38
C 1.54 -1.07 -1.12
C 1.39 -2.22 -0.12
C -0.45 -0.57 -2.51
C -2.70 -1.74 -0.38
O -3.37 -0.82 0.03
H 0.80 3.65 1.07
H 1.64 2.75 2.33
H 0.25 3.74 2.75
H -0.42 1.37 2.70
H -1.23 2.22 1.40
H 1.28 0.49 1.01
H 2.28 -0.36 -0.76
H 1.92 -1.47 -2.06
H 0.98 -1.87 0.83
H 2.35 -2.69 0.08
H 0.71 -2.98 -0.51
H -0.08 -1.25 -3.28
H -1.39 -0.07 -2.70
H -1.87 -2.15 0.21
H -2.90 -2.21 -1.35
H -1.24 1.02 -0.62

Changing bonds at start, saddle and product (Å; atoms numbered as listed): C8–C9 1.52, 1.78, 3.32; O10–H26 0.96, 1.40, 2.88; C4–H26 2.72, 1.23, 1.09


BN/C(N)=C(/CC)ON → [BH2-]=N/C([NH3+])=C(/CC)ON ([1,3] hydrogen shift)

Start (Å)
B -1.71 -2.34 0.20
N -1.33 -1.32 1.07
C -0.21 -0.47 0.97
N 0.40 -0.25 2.22
C 0.15 0.16 -0.17
C 1.35 1.02 -0.34
C 1.02 2.51 -0.24
O -0.75 0.14 -1.22
N -0.13 -0.46 -2.37
H -2.72 -2.92 0.43
H -1.01 -2.62 -0.72
H -1.89 -1.12 1.88
H 1.17 0.40 2.17
H 0.69 -1.11 2.65
H 1.76 0.80 -1.33
H 2.12 0.75 0.38
H 0.65 2.76 0.75
H 0.24 2.77 -0.96
H 1.89 3.12 -0.45
H -0.58 0.02 -3.14
H -0.51 -1.41 -2.37

Saddle point (Å), 55 kcal/mol above the start
B -2.22 -2.06 0.19
N -1.45 -1.30 1.08
C -0.35 -0.53 0.80
N 0.25 -0.47 2.16
C 0.17 0.16 -0.23
C 1.42 0.97 -0.23
C 1.15 2.47 -0.35
O -0.56 0.18 -1.40
N 0.06 -0.71 -2.35
H -3.14 -2.68 0.63
H -1.97 -2.12 -0.98
H -0.76 -1.07 2.37
H 0.35 0.46 2.55
H 1.10 -1.00 2.27
H 2.02 0.64 -1.08
H 2.01 0.76 0.66
H 0.61 2.84 0.53
H 0.53 2.67 -1.22
H 2.07 3.03 -0.44
H -0.16 -0.26 -3.24
H -0.54 -1.54 -2.31

Product (Å), 47 kcal/mol from the start
B -1.97 -2.29 0.03
N -1.54 -1.34 0.94
C -0.46 -0.59 0.75
N 0.27 -0.48 2.09
C 0.07 0.17 -0.23
C 1.30 1.02 -0.21
C 0.98 2.51 -0.13
O -0.66 0.24 -1.40
N 0.01 -0.55 -2.42
H -3.02 -2.85 0.19
H -1.30 -2.61 -0.93
H -0.49 -0.49 2.77
H 0.85 0.36 2.19
H 0.84 -1.31 2.24
H 1.84 0.81 -1.13
H 1.99 0.73 0.59
H 0.51 2.77 0.82
H 0.29 2.78 -0.92
H 1.88 3.12 -0.23
H -0.33 -0.12 -3.27
H -0.47 -1.45 -2.34

Changing bonds at start, saddle and product (Å; atoms numbered as listed): N2–H12 1.01, 1.48, 2.27; N4–H12 2.47, 1.19, 1.02


CCN/C=C(\O)SC → CCNC=C=O.CS (loss of methanethiol)

Start (Å)
C -0.82 -1.89 -2.23
C -1.46 -1.81 -0.85
N -0.62 -1.21 0.17
C -0.35 0.15 0.05
C 0.80 0.72 0.43
O 1.78 -0.10 0.97
S 1.12 2.42 0.29
C 1.03 2.93 2.03
H 0.09 -2.48 -2.19
H -1.50 -2.35 -2.95
H -0.56 -0.90 -2.59
H -2.38 -1.23 -0.90
H -1.74 -2.81 -0.51
H 0.21 -1.74 0.38
H -1.15 0.77 -0.32
H 2.63 0.34 0.83
H 0.02 2.83 2.40
H 1.34 3.98 2.07
H 1.71 2.34 2.64

Saddle point (Å), 50 kcal/mol above the start
C -0.73 -1.97 -2.12
C -1.52 -1.86 -0.82
N -0.80 -1.24 0.28
C -0.48 0.11 0.11
C 0.75 0.59 0.39
O 1.86 0.03 0.78
S 1.16 2.34 0.25
C 1.16 2.84 1.99
H 0.16 -2.59 -1.97
H -1.33 -2.42 -2.91
H -0.40 -0.99 -2.45
H -2.43 -1.28 -0.99
H -1.84 -2.85 -0.49
H 0.04 -1.75 0.53
H -1.28 0.78 -0.20
H 2.34 1.45 0.39
H 0.15 3.10 2.27
H 1.81 3.70 2.09
H 1.53 2.00 2.57

Product (Å), 24 kcal/mol from the start
C -0.30 -2.65 -1.43
C -1.56 -2.07 -0.80
N -1.33 -1.23 0.38
C -0.65 -0.01 0.14
C 0.67 0.06 0.14
O 1.84 0.08 0.22
S 0.72 3.43 -0.10
C 1.25 3.25 1.62
H 0.22 -3.29 -0.71
H -0.55 -3.26 -2.30
H 0.38 -1.86 -1.74
H -2.09 -1.46 -1.53
H -2.23 -2.87 -0.50
H -0.89 -1.76 1.12
H -1.20 0.90 -0.07
H 1.88 3.08 -0.66
H 0.39 3.49 2.23
H 2.05 3.94 1.85
H 1.56 2.23 1.83

Changing bonds at start, saddle and product (Å; atoms numbered as listed): C5–S7 1.74, 1.81, 3.37; O6–H16 0.96, 1.55, 3.13; S7–H16 2.62, 1.48, 1.34